Calculated reaction energies (gas phase, electronic energies; closed-shell steps only; machine-learned potential, ±3 kJ/mol)

Reactions of C=N/N=C(/ON)[C@H]1CC[C@@H]1N

| product | reaction energy (kJ/mol) |
|---|---|
| C=NN/C(=C/CCC=N)ON | +37 |
| C=N/N=C(\CCCC=N)ON | -27 |
| C=N/N=C(/ON)C(C=N)CC | -23 |
| C=NN1[C@@H](ON)[C@]12CC[C@@H]2N | +125 |